Computed reactions and their energies (electronic energies, gas phase; relative to separate molecules; products apart, ions in contact)

Reactions of C=C(N)C(=O)F.NC1=CN1S
* C/C(N)=C(/[O-])F.NC1=C[N+]1=S, ΔE = +11.4 ± 2.1 kcal/mol  (hydrogen transfer between molecules)

* * *

Reactions of CC(Cl)c1c[nH]cn1
* C=Cc1c[nH]cn1.Cl, ΔE = +18.1 ± 0.6 kcal/mol  (loss of hydrogen chloride)
* CC(Cl)C1=NCN=C1, ΔE = +16.2 ± 0.6 kcal/mol  ([1,5] hydrogen shift)
* CC(Cl)C1=NC=NC1, ΔE = +16.2 ± 0.6 kcal/mol  ([1,5] hydrogen shift)
* [C-]#[N+]/C(=C\N)C(C)Cl, ΔE = +36.4 ± 0.6 kcal/mol

* * *

Reactions of B/C=C(/O)Cl.CC1(O)C=CN1
* B[C@H](C(=O)Cl)[C@H]1C[C@@](C)(O)N1, ΔE = -38.9 ± 0.8 kcal/mol  (addition)
* C/C(O)=C\C=[NH+]/[BH2-]/C=C(/O)Cl, ΔE = -48.7 ± 0.8 kcal/mol